Lowest calculated barriers found (electronic energies, gas phase; relative to separate molecules; ±4 kJ/mol)

From CPC(O)(O)S.O[C@@H]1C[C@@H]2ON12
* C[PH](=NC(O)CC=O)C(O)(O)S, activation energy 38 kJ/mol; ΔE -310 kJ/mol